Calculated reaction path (electronic energies, gas phase; from a machine-learned potential, ±0.7 kcal/mol)

C=CC(N)O/C=C/C1CCC1 → C=CC=N.O=CCC1CCC1

Start (Å)
C -0.4 0.6 0.4
C 0.2 -0.5 0.1
O 1.5 -0.7 0.5
C 2.2 -1.5 -0.5
C 3.5 -1.9 0.2
C 3.8 -3.2 0.4
C -1.9 0.9 0.1
C -2.3 2.2 -0.6
C -3.6 2.2 0.3
C -2.9 1.2 1.2
N 2.6 -0.7 -1.7
H 0.1 1.4 1.0
H -0.3 -1.3 -0.5
H 1.6 -2.3 -0.8
H 4.1 -1.1 0.6
H 4.7 -3.5 0.9
H 3.2 -4.0 -0.0
H -2.3 0.1 -0.5
H -1.6 3.0 -0.2
H -2.3 2.3 -1.7
H -4.4 1.7 -0.3
H -3.9 3.2 0.7
H -2.4 1.8 2.0
H -3.4 0.4 1.7
H 3.1 0.1 -1.4
H 1.7 -0.4 -2.1

Saddle point (Å), 33 kcal/mol above the start
C -0.3 -0.0 0.4
C -0.4 -1.4 0.5
O 0.6 -2.1 0.8
C 2.1 -1.7 -0.9
C 3.1 -1.4 0.0
C 4.0 -2.3 0.4
C -1.6 0.8 0.0
C -1.4 2.2 -0.6
C -2.7 2.6 0.2
C -2.4 1.4 1.1
N 1.4 -0.7 -1.5
H 0.4 0.5 1.0
H -1.3 -1.9 0.1
H 2.0 -2.7 -1.3
H 3.2 -0.3 0.3
H 4.8 -2.1 1.1
H 3.9 -3.3 0.1
H -2.2 0.2 -0.6
H -0.6 2.7 -0.2
H -1.4 2.3 -1.7
H -3.6 2.4 -0.4
H -2.8 3.6 0.6
H -1.8 1.8 2.0
H -3.3 0.9 1.5
H 0.7 -0.1 -0.8
H 0.7 -1.1 -2.2

Product (Å), -1 kcal/mol from the start
C -0.1 0.6 0.0
C -0.3 -0.8 0.5
O 0.2 -1.2 1.5
C 2.1 -2.8 -1.4
C 2.8 -2.5 -0.1
C 3.7 -3.3 0.4
C -1.4 1.4 -0.1
C -1.4 2.9 -0.4
C -2.6 3.1 0.6
C -2.2 1.7 1.2
N 1.2 -2.0 -1.8
H 0.6 1.1 0.7
H -1.1 -1.4 -0.0
H 2.4 -3.7 -1.9
H 2.5 -1.6 0.4
H 4.3 -3.1 1.3
H 4.0 -4.2 -0.2
H -2.1 0.9 -0.8
H -0.5 3.3 0.0
H -1.5 3.2 -1.4
H -3.5 3.0 0.0
H -2.6 4.0 1.2
H -1.5 1.9 2.1
H -3.0 1.0 1.5
H 0.4 0.6 -0.9
H 0.8 -2.4 -2.7

Bond lengths, start to saddle to product (Å; atoms in order): O3-C4 1.44, 2.32, 3.76; N11-H25 1.01, 1.18, 2.82; C1-H25 4.07, 1.56, 1.09


CC(N)(O)C1(Br)CNC1 → CC1(O)[NH2+]C12CNC2.[Br-] (loss of bromide)

Start (Å)
C -1.2 -0.0 -1.7
C 0.0 -0.3 -0.9
N -0.1 -1.7 -0.4
O 1.2 -0.3 -1.8
C 0.3 0.6 0.2
Br 0.6 2.4 -0.4
C -0.8 0.6 1.4
N 0.3 0.5 2.4
C 1.3 0.3 1.3
H -1.4 -0.7 -2.5
H -2.1 -0.1 -1.0
H -1.2 1.0 -2.1
H 0.9 -2.0 -0.2
H -0.5 -2.3 -1.1
H 1.3 0.6 -2.0
H -1.4 -0.3 1.3
H -1.4 1.5 1.5
H 0.2 -0.3 3.0
H 2.2 1.0 1.4
H 1.7 -0.7 1.2

Saddle point (Å), 40 kcal/mol above the start
C -1.2 0.1 -1.8
C 0.1 -0.3 -1.1
N 0.0 -1.5 -0.4
O 1.2 -0.1 -1.8
C 0.2 0.1 0.3
Br 0.7 2.7 -0.6
C -0.9 0.4 1.4
N 0.2 0.3 2.4
C 1.3 0.1 1.3
H -1.2 -0.5 -2.7
H -2.1 -0.1 -1.2
H -1.2 1.1 -2.1
H 0.9 -2.1 -0.4
H -0.8 -2.1 -0.4
H 1.5 0.8 -1.7
H -1.7 -0.3 1.5
H -1.2 1.4 1.3
H 0.1 -0.5 3.0
H 1.9 1.0 1.2
H 1.9 -0.8 1.4

Product (Å), 34 kcal/mol from the start
C -1.2 0.2 -1.8
C 0.1 -0.2 -1.1
N 0.0 -1.5 -0.4
O 1.2 -0.1 -1.8
C 0.1 -0.2 0.3
Br 1.1 2.8 -0.9
C -0.9 0.2 1.4
N 0.2 0.2 2.4
C 1.2 0.1 1.3
H -1.2 -0.4 -2.8
H -2.1 -0.0 -1.3
H -1.1 1.3 -2.0
H 0.9 -2.0 -0.4
H -0.8 -2.0 -0.3
H 1.5 0.9 -1.6
H -1.7 -0.5 1.6
H -1.3 1.2 1.2
H 0.2 -0.6 3.0
H 1.7 1.0 1.1
H 1.9 -0.7 1.5

Changing bonds at start, saddle and product (Å; atoms numbered as listed): C5-Br6 1.96, 2.80, 3.42; N3-C5 2.41, 1.80, 1.51


CC[C@H]1C[C@@H](S)C=C1C → CC[C@H]1C[C@@H]2C[C@@]1(C)S2

Start (Å)
C 1.5 1.5 -1.7
C 0.4 0.6 -1.3
C 0.6 -0.2 0.0
C 0.6 0.8 1.3
C -0.8 0.5 2.0
S -2.1 1.8 1.7
C -1.2 -0.8 1.4
C -0.4 -1.2 0.3
C -0.6 -2.4 -0.5
H 2.4 0.9 -1.8
H 1.3 2.0 -2.6
H 1.7 2.2 -0.9
H 0.2 -0.2 -2.1
H -0.6 1.2 -1.2
H 1.6 -0.6 -0.0
H 1.4 0.5 2.0
H 0.7 1.8 1.0
H -0.7 0.5 3.0
H -2.3 1.5 0.4
H -2.0 -1.4 1.8
H -1.4 -3.1 -0.1
H -0.9 -2.2 -1.5
H 0.3 -3.0 -0.5

Saddle point (Å), 53 kcal/mol above the start
C 1.7 1.5 -1.5
C 0.5 0.6 -1.2
C 0.6 -0.2 0.1
C 0.6 0.7 1.3
C -0.8 0.6 1.9
S -2.0 1.8 1.3
C -1.4 -0.7 1.3
C -0.5 -1.1 0.3
C -0.9 -2.1 -0.8
H 2.6 0.9 -1.6
H 1.6 2.0 -2.5
H 1.9 2.2 -0.8
H 0.3 -0.1 -2.1
H -0.4 1.2 -1.2
H 1.6 -0.7 -0.0
H 1.3 0.3 2.1
H 0.9 1.7 1.2
H -0.8 0.6 3.0
H -2.4 -0.3 0.8
H -1.8 -1.4 2.0
H -1.5 -2.9 -0.3
H -1.5 -1.6 -1.6
H -0.0 -2.6 -1.2

Product (Å), 5 kcal/mol from the start
C 2.1 1.3 -1.3
C 0.7 0.8 -1.2
C 0.4 -0.0 -0.0
C 0.4 0.7 1.3
C -0.9 0.4 1.9
S -2.1 0.8 0.5
C -1.1 -1.1 1.5
C -1.0 -0.6 0.1
C -1.5 -1.5 -1.0
H 2.8 0.4 -1.3
H 2.3 1.9 -2.1
H 2.4 1.9 -0.4
H 0.5 0.2 -2.1
H 0.0 1.7 -1.3
H 1.1 -0.9 0.0
H 1.2 0.4 2.0
H 0.6 1.8 1.2
H -1.2 0.8 2.9
H -2.1 -1.5 1.8
H -0.3 -1.7 1.9
H -2.5 -1.9 -0.8
H -1.5 -1.0 -2.0
H -0.8 -2.4 -1.1

Changing bonds at start, saddle and product (Å; atoms numbered as listed): S6-H19 1.34, 2.20, 2.65; S6-C8 3.64, 3.47, 1.87; C7-H19 2.78, 1.14, 1.09